Calculated relative energies of isomers, kJ/mol (gas phase, no zero-point energy; best shapes found; machine-learned potential, ±1.8 kJ/mol)

| isomer | energy |
|---|---|
| C/C(C=O)=C1/C=CCO1 | 0 |
| C/C=C\C(=O)C(C)=C=O | 8 |
| CC(=C=O)C1=CCCO1 | 38 |
| CC1=C2OCCC2C1=O | 80 |
| CC(=C=CCC=O)C=O | 92 |
| CC(=C=O)C#CCCO | 146 |
| O=C1C/C1=C1\CCCO1 | 153 |
| C/C([C]O)=C1/C=CCO1 | 219 |

| isomer | energy |
|---|---|
| O=C=CC1=CC1=S | 0 |
| O=C1C=C1C=C=S | 33 |
| OC1=CC1=C=C=S | 123 |
| S=C1C=C2C=C2O1 | 153 |

| isomer | energy |
|---|---|
| N/C=C1\C=NC1 | 0 |
| C/N=C\C#CN | 39 |
| C=NC=C=CN | 44 |
| C1=C[N-]C[NH2+]C=1 | 185 |
| C/N=C\C1=CN1 | 201 |
| C=[NH+]C=C=C[NH-] | 201 |

| isomer | energy |
|---|---|
| CN1COC2SCN=C21 | 0 |
| CN1COC/C1=N\C=S | 16 |
| CN1COCC12N=CS2 | 75 |

| isomer | energy |
|---|---|
| CN1COC(=O)C1Cl | 0 |
| CN(C=O)C(Cl)C=O | 23 |
| C/N=C/C(=O)OCCl | 54 |
| C=NC(Cl)C(=O)OC | 57 |
| CN1COC(O)=C1Cl | 128 |
| C=NCO/C(O)=C\Cl | 157 |
| CN(CO)C(Cl)=C=O | 169 |

| isomer | energy |
|---|---|
| C=C(N)C(=O)O | 0 |
| NC1COC1=O | 69 |
| N/C(C=O)=C/O | 104 |
| NC(=C=O)CO | 157 |